Calculated reactions and barriers (electronic energies, gas phase; products apart; closed-shell steps only; machine-learned potential)

reactant: O=C(OCCO)[CH:1]1C[CH:2]=C[O:3]1
product: O=C(OCCO)[C@@H:1]1C[C@H:2]1C=[O:3]
bonds: broken C1–O3; formed C1–C2
reaction energy: 0.02 ± 0.02 eV
barrier: 2.41 ± 0.09 eV

reactant: O[CH2:4][CH2:3][O:2]C(C1CC=CO1)=[O:1]
product: C1=COC(C([OH:1])=[O:2])C1.O[CH:4]=[CH2:3]
bonds: broken O2–C3, C4–H5; formed O1–H5
reaction energy: 0.48 ± 0.02 eV
barrier: 2.42 ± 0.02 eV

reactant: OCCOC(=[O:1])[CH:2]1CC=CO1
product: OCCO/C([OH:1])=[C:2]1/CC=CO1
bonds: broken C2–H3; formed O1–H3
reaction energy: 1.14 ± 0.02 eV
barrier: 3.39 ± 0.02 eV

reactant: OCCO[C:2](C1O[CH:4]=C[CH2:3]1)=[O:1]
product: OCCO[C@@:2]1([OH:1])[C@H]2O[C@@H:4]1C=[CH:3]2
bonds: broken C3–H5; formed O1–H5, C2–C4
reaction energy: 2.18 ± 0.02 eV
barrier: 3.42 ± 0.02 eV

reactant: O=[C:1]([O:2]CCO)[CH:3]1CC=CO1
product: O=[C:1]=[C:3]1CC=CO1.OCC[OH:2]
bonds: broken C1–O2, C3–H4; formed O2–H4
reaction energy: 2.19 ± 0.02 eV
barrier: 3.55 ± 0.02 eV

reactant: O=C(OCCO)C1[CH2:1]C=C[O:2]1
product: O=C(OCCO)C1[CH:1]=C[CH-][OH+:2]1
bonds: broken C1–H3; formed O2–H3
reaction energy: 3.15 ± 0.02 eV
barrier: 3.85 ± 0.02 eV